Partners for C=CCC1=CCC1: lowest computed barriers found (electronic energies, gas phase; relative to separate molecules; from a machine-learned potential)

| partner | products | barrier (kcal/mol) | reaction energy (kcal/mol) |
|---|---|---|---|
| formonitrile oxide | C=CC[C@@]12CC[C@@H]1C=NO2 | 12.6 ± 0.7 | -53.0 ± 0.7 |
| phosphaethene | C=CCC1=CCC1PC | 15.3 ± 0.6 | -30.9 ± 0.6 |
| 1,3-butadiene | C=CC[C@@]12CC=CC[C@@H]1CC2 | 22.9 ± 0.5 | -45.6 ± 0.4 |
| furan | C=CC[C@@]12CC[C@@H]1[C@H]1C=C[C@@H]2O1 | 23.6 ± 0.5 | -19.0 ± 0.5 |
| 1-methoxybutadiene | C=CC[C@@]12CC=C[C@@H](OC)[C@@H]1CC2 | 24.8 ± 0.6 | -41.6 ± 0.5 |
| pyridine | C=CC[C@@]12CC[C@@H]1[C@H]1C=C[C@@H]2C=N1 | 29.6 ± 0.9 | -9.9 ± 0.9 |
| formic acid | C=CCC1(OC=O)CCC1 | 30.6 ± 0.4 | -20.6 ± 0.4 |
| dimethylamine | C=CC[C@@H]1CC[C@H]1N(C)C | 47.5 ± 0.7 | -25.5 ± 0.7 |
| silane | C=CC[C@@H]1CC[C@H]1[SiH3] | 47.8 ± 0.6 | -31.8 ± 0.6 |